Calculated reactions (electronic energies, gas phase; ±0.6 kcal/mol)

Start: C=C/C=N\COC

| product | barrier (kcal/mol) | kind |
|---|---|---|
| C/C=C\N=C\OC | 31 | [1,5] hydrogen shift |
| C=N/C=C\COC | 45 | [1,5] shift of a group |
| C=CCN=C.C=O | 51 | loss of formaldehyde |
| C1=CCN=C1.CO | 73 | loss of methanol |

---

Start: C=C/C=N/OC(C)=O

| product | barrier (kcal/mol) | kind |
|---|---|---|
| C=CC#N.CC(=O)O | 38 | loss of acetic acid |
| C=C/C=N/OC(=C)O | 74 | [1,3] hydrogen shift |
| C=C=CNOC(C)=O | 79 | [1,3] hydrogen shift |
| C=C=O.C=CCN=O | 80 | loss of ketene |
| CC(=O)C/C=C/N=O | 99 | [1,5] shift of a group |